[R]CC(=O)SC with hydroxyborane (addition): computed barriers for 5 substituents R (gas phase, electronic energies; relative to separate molecules; lowest routes found; from a machine-learned potential, ±3 kJ/mol)

R = methyl: BO.CCC(=O)SC → BOC(O)(CC)SC

| R | barrier (kJ/mol) | reaction energy (kJ/mol) |
|---|---|---|
| dihydroxyboryl | 155 | 5 |
| methyl | 166 | 19 |
| chloromethyl | 169 | 9 |
| trifluoromethoxy | 177 | 8 |
| cyclobutyl | 181 | 20 |